Isomers by computed energy, kcal/mol (gas phase, electronic energies; best shapes found; machine-learned potential, ±0.6 kcal/mol)

| isomer | energy |
|---|---|
| CNC1=CN=N[C@@H](O)[C@@H]1O | 0.0 |
| O[C@@H]1NN=C[C@]2(CN2)[C@H]1O | 4.0 |
| O=CN/N=C\C1(CO)CN1 | 9.9 |
| N/N=C\[C@@]1([C@@H](O)C=O)CN1 | 14.7 |
| N=NC[C@@]1([C@@H](O)C=O)CN1 | 25.3 |

| isomer | energy |
|---|---|
| CC(C)(C)C1CSC1=O | 0.0 |
| CC(C)(C)C(=C=O)CS | 21.6 |
| CC(C)(C)C1=C(O)SC1 | 24.2 |

| isomer | energy |
|---|---|
| NC1=N[C@@H](N)CC[C@@H]1Cl | 0.0 |
| N=C1N[C@@H](N)CC[C@@H]1Cl | 1.6 |
| NC1=C(Cl)CCC(N)N1 | 7.3 |
| N=CCCC(Cl)C(=N)N | 15.8 |
| N=C(N)C(Cl)C/C=C\N | 16.0 |

| isomer | energy |
|---|---|
| N=C1N=C(F)CO1 | 0.0 |
| N#C/N=C(/F)CO | 11.5 |
| N=C=NC1(F)CO1 | 29.3 |
| N#CN1[C@H](F)[C@@H]1O | 31.8 |

| isomer | energy |
|---|---|
| [C-]#[N+]CC1=CCC1 | 0.0 |
| C=CC(=C)C1=NC1 | 4.0 |
| CN=C=C1C=CC1 | 10.6 |
| C1=C(C2=NC2)CC1 | 13.9 |
| C1=C/C(=C2/CN2)C1 | 23.2 |
| C1=NC1=C1CCC1 | 28.5 |
| C1=C(C2=CN2)CC1 | 46.4 |

| isomer | energy |
|---|---|
| CC1=C(CO)CCS1 | 0.0 |
| C=CC1(CCS)CO1 | 32.5 |
| C=C=C(CO)CCS | 35.1 |